Lowest calculated barriers found (gas phase, no zero-point energy; products apart; closed-shell steps only)

C[C@]1(N)CCC[C@H](NN)O1
→ CC(=N)CCCC(O)NN: activation energy 55.4 ± 0.7 kcal/mol, reaction energy 12.9 ± 0.7 kcal/mol
→ C=C(N)CCCC(O)NN: activation energy 58.2 ± 0.7 kcal/mol, reaction energy 15.9 ± 0.7 kcal/mol
→ CC1=CCCC(NN)O1.N: activation energy 77.8 ± 0.7 kcal/mol, reaction energy 16.4 ± 0.7 kcal/mol
→ C.N=C1CCCC(NN)O1: activation energy 94.7 ± 2.1 kcal/mol, reaction energy 12.9 ± 0.7 kcal/mol
→ CCCC(C)(N)O/C=N/N: activation energy 103.7 ± 0.7 kcal/mol, reaction energy 10.2 ± 0.7 kcal/mol
→ C=CCC(NN)O[C-](C)[NH3+]: activation energy 112.4 ± 0.8 kcal/mol, reaction energy 84.6 ± 0.7 kcal/mol
N[C@]12C[C@@]1(F)OC2=O
→ NC(=C=O)CC(=O)F: activation energy 15.3 ± 0.6 kcal/mol, reaction energy -24.8 ± 0.6 kcal/mol
→ C=C(F)C(=[NH2+])C(=O)[O-]: activation energy 35.9 ± 0.6 kcal/mol, reaction energy -18.5 ± 0.6 kcal/mol
→ C=C(N)C(=O)F.[C-]#[O+]: activation energy 43.8 ± 0.6 kcal/mol, reaction energy -35.0 ± 0.6 kcal/mol